Calculated barriers for different R in [R]C=CO (loss of hydrogen) (gas phase, electronic energies; products apart; closed-shell steps only; lowest routes found; ±0.3 kcal/mol)

R = trimethylsilyl: C[Si](C)(C)/C=C/O → C[Si](C)(C)C=C=O.[H][H]

R,barrier relative to R = H / kcal/mol,reaction energy / kcal/mol
ethyl,0.0,+27.2
H,0.0,+25.6
tert-butyl,+1.2,+26.3
bromo,+1.4,+31.0
chloro,+2.0,+32.8
fluoro,+4.6,+37.9
trimethylsilyl,-1.6,+20.0
difluoromethyl,+1.6,+28.6
methyl,+0.2,+27.6
methylthio,-1.9,+26.6
(R = H: 91.2 kcal/mol)